Computed reactions, easiest found (electronic energies, gas phase; reactants and products apart)

**CO/C(CF)=C(\Cl)CS**
- C=C(Cl)/C(=C\F)OC.S: activation energy 54.1 ± 0.6 kcal/mol, reaction energy +21.8 ± 0.6 kcal/mol
- C=O.FC/C=C(/Cl)CS: activation energy 100.0 ± 0.7 kcal/mol, reaction energy +10.4 ± 0.6 kcal/mol

* * *

**CCC(=C/O)/N=C/S**
- CC/C(C=O)=N/CS: activation energy 39.1 ± 0.6 kcal/mol, reaction energy +5.3 ± 0.6 kcal/mol
- CCC(C=O)/N=C/S: activation energy 70.2 ± 0.6 kcal/mol, reaction energy -0.9 ± 0.6 kcal/mol
- C=C.OC=C=NCS: activation energy 80.8 ± 0.6 kcal/mol, reaction energy +54.2 ± 0.6 kcal/mol

* * *

**C[C@H]1COC[C@H](Cl)N1**
- CC1COCC=N1.Cl: activation energy 23.2 ± 0.6 kcal/mol, reaction energy +18.1 ± 0.6 kcal/mol
- C=CCOCC(N)Cl: activation energy 83.9 ± 0.6 kcal/mol, reaction energy +18.6 ± 0.6 kcal/mol
- C/C=C/OCC(N)Cl: activation energy 95.0 ± 0.6 kcal/mol, reaction energy +13.1 ± 0.6 kcal/mol
- C=C(Cl)NC(C)CO: activation energy 95.8 ± 0.6 kcal/mol, reaction energy +12.3 ± 0.6 kcal/mol

* * *

**CC(C)(C)CO[N+](=O)[O-].[CH2-][S+](C)C**
- C=O.CC(C)(C)CON=O.CSC: activation energy 25.4 ± 1.0 kcal/mol, reaction energy -56.6 ± 0.9 kcal/mol

* * *

**C1CCC2(CO2)OC1**
- OCC1=CCCCO1: activation energy 48.0 ± 0.4 kcal/mol, reaction energy -13.9 ± 0.3 kcal/mol
- OC[C@]12CCC[C@H]1O2: activation energy 71.2 ± 0.3 kcal/mol, reaction energy -8.1 ± 0.3 kcal/mol
- O=C1CCCCOC1: activation energy 73.5 ± 0.4 kcal/mol, reaction energy -20.4 ± 0.3 kcal/mol
- C=CCCC1(O)CO1: activation energy 76.0 ± 0.3 kcal/mol, reaction energy +7.2 ± 0.3 kcal/mol
- OCCC/C=C1/CO1: activation energy 83.4 ± 0.3 kcal/mol, reaction energy +23.3 ± 0.3 kcal/mol

* * *

**C[C@H](C(N)(N)S)[C@@](C)(N)F**
- C[C@@H]([C@@](C)(N)F)[C@@](N)([NH3+])[S-]: activation energy 27.1 ± 0.7 kcal/mol, reaction energy +13.3 ± 0.7 kcal/mol
- C[C@H](C(=N)N)[C@@](C)(N)F.S: activation energy 29.4 ± 0.7 kcal/mol, reaction energy +6.2 ± 0.7 kcal/mol
- C[C@H](C(N)=S)[C@@](C)(N)F.N: activation energy 37.1 ± 0.7 kcal/mol, reaction energy -4.8 ± 0.7 kcal/mol
- CC(=N)C(C)C(N)(N)S.F: activation energy 41.3 ± 0.7 kcal/mol, reaction energy +11.9 ± 0.7 kcal/mol
- C[C@H](C(=N)S)[C@@](C)(N)F.N: activation energy 58.2 ± 0.7 kcal/mol, reaction energy +8.1 ± 0.7 kcal/mol
- CCC(C)(N)F.NC(N)=S: activation energy 77.2 ± 0.7 kcal/mol, reaction energy -6.4 ± 0.7 kcal/mol